Lowest calculated barriers found (gas phase, electronic energies; reactants and products apart; closed-shell steps only)

product, barrier, reaction energy (kcal/mol)

Reactions of NC(=O)C/C=C/c1ccc(N)cc1
C=CCc1ccc(N)cc1.N=C=O	61.3 ± 0.9	21.1 ± 0.9
N=C1C=CC(/C=C/CC(N)=O)=CC1	82.4 ± 0.9	27.9 ± 0.9
C/C=C/c1ccc(N)cc1.N=C=O	86.0 ± 0.9	16.4 ± 0.9
Reactions of C#N.COCC(C)=O
CO/C=C(/C)OC=N	40.6 ± 0.6	2.0 ± 0.6
C=C(COC)OC=N	42.0 ± 0.6	4.8 ± 0.6
C=NOC(=C)COC	67.7 ± 0.6	39.2 ± 0.6
COCC(=O)CC=N	94.2 ± 0.7	-4.7 ± 0.6
Reactions of CO[C@@H](P)[C@](O)(F)CO
COC(P)C(=O)CO.F	48.2 ± 0.6	10.4 ± 0.6
CO.OCC(O)(F)C=P	54.2 ± 0.6	16.7 ± 0.6
CO/C(P)=C(/O)CO.F	57.1 ± 0.6	20.1 ± 0.6
COC(P)/C(F)=C/O.O	86.9 ± 0.6	27.9 ± 0.6
CO.COC(P)C(=O)F	94.2 ± 0.6	13.2 ± 0.6
COCC(O)(F)COP	96.5 ± 0.7	-4.0 ± 0.6
Reactions of CC(=O)C(=O)O.P
CC(O)(P)C(=O)O	45.4 ± 0.5	-14.0 ± 0.5
CC(=O)C(O)(O)P	53.4 ± 0.5	1.8 ± 0.5
CC(OP)C(=O)O	62.1 ± 0.5	-16.0 ± 0.5
CC(=O)C(O)OP	73.6 ± 0.5	-5.2 ± 0.5
Reactions of CC(=O)S
CC(O)=S	31.3 ± 0.3	1.9 ± 0.3
C=C=O.S	66.2 ± 0.3	30.4 ± 0.3
C=C(O)S	70.7 ± 0.3	19.2 ± 0.3
C.O=C=S	72.6 ± 0.3	-8.9 ± 0.3
CS.[C-]#[O+]	91.8 ± 2.0	12.6 ± 0.3
Reactions of CC(C)(C)C/C=C/C=[N+]=[N-]
CC(C)(C)CC1C=CN=N1	22.8 ± 0.7	-10.6 ± 0.7
CC(C)(C)CC=C=CN=N	57.9 ± 0.8	20.4 ± 0.7